Retro-[2+2] cycloaddition, calculated (gas phase, electronic energies; products apart; closed-shell steps only)

(reaction energy; kJ/mol)
C[C@@H]1OC[C@@H]1[C@@H](Cl)NCS → C=CC(Cl)NCS.CC=O: +29 ± 3
C=NC1(C)NCO1 → C=NC(C)=N.C=O: +24 ± 2
C[O+]([BH2-]C(=O)S)C1CCO1 → C=C[O+](C)[BH2-]C(=O)S.C=O: +80 ± 3
C=CC1=NNC1 → C=CC#N.C=N: -71 ± 2
CC1=C(CN)OC1Cl → CC#CCN.O=CCl: +49 ± 2
O=C1OON1/C=C\F → O=C=O.O=N/C=C\F: -276 ± 9
NC1(C(=O)O)CC=N1 → C#N.C=C(N)C(=O)O: -16 ± 2
C=C=C(OC#N)C1CCO1 → C=C.C=C=C(C=O)OC#N: +28 ± 3
C[O+]([BH2-]C(=O)S)C1CCO1 → C=C.C[O+]([BH2-]C(=O)S)C=O: +4 ± 3
CCNC1CNC1=O → C=CNCC.N=C=O: +17 ± 2